Calculated start, saddle point and product (gas phase, no zero-point energy; ±3 kJ/mol)

CC[C@@]1(C)NNC(=O)O[C@@H]1F → CC[C@@]1(C)NN=C(O)O[C@@H]1F ([1,3] hydrogen shift)

22
reactant, positions in Å
C 1.953 0.959 0.718
C 0.435 1.028 0.629
C -0.173 0.139 -0.472
C 0.158 0.658 -1.862
N 0.247 -1.264 -0.426
N -0.093 -1.798 0.871
C -1.363 -1.623 1.367
O -1.830 -2.315 2.227
O -2.048 -0.531 0.922
C -1.678 0.101 -0.269
F -2.283 -0.557 -1.306
H 2.287 -0.040 0.997
H 2.311 1.639 1.488
H 2.435 1.238 -0.217
H 0.011 0.754 1.594
H 0.122 2.055 0.430
H -0.195 1.683 -1.975
H -0.306 0.035 -2.620
H 1.236 0.655 -2.020
H 1.263 -1.268 -0.440
H 0.182 -2.765 0.954
H -2.106 1.101 -0.219

22
transition state, 195 kJ/mol above the reactant
C 1.956 0.941 0.713
C 0.438 0.998 0.623
C -0.156 0.133 -0.507
C 0.156 0.712 -1.879
N 0.297 -1.266 -0.510
N -0.122 -1.867 0.708
C -1.264 -1.552 1.248
O -1.501 -2.343 2.220
O -2.064 -0.556 0.886
C -1.672 0.094 -0.311
F -2.274 -0.560 -1.345
H 2.297 -0.057 0.989
H 2.310 1.623 1.483
H 2.436 1.224 -0.223
H 0.017 0.695 1.582
H 0.115 2.027 0.453
H -0.210 1.736 -1.954
H -0.303 0.108 -2.655
H 1.231 0.727 -2.043
H 1.310 -1.282 -0.503
H -0.334 -2.745 1.648
H -2.094 1.093 -0.250

22
product, +27 kJ/mol relative to the reactant
C 1.968 0.962 0.675
C 0.449 1.010 0.598
C -0.143 0.161 -0.545
C 0.145 0.777 -1.904
N 0.318 -1.224 -0.571
N 0.033 -1.930 0.617
C -1.069 -1.637 1.167
O -1.511 -2.266 2.263
O -1.959 -0.684 0.820
C -1.647 0.061 -0.327
F -2.251 -0.536 -1.397
H 2.313 -0.040 0.926
H 2.326 1.634 1.452
H 2.435 1.264 -0.261
H 0.037 0.679 1.553
H 0.113 2.040 0.456
H -0.249 1.792 -1.955
H -0.303 0.179 -2.692
H 1.220 0.826 -2.075
H 1.318 -1.267 -0.694
H -0.863 -2.952 2.453
H -2.113 1.035 -0.188

Bond lengths, start to saddle to product (Å; atoms in order): N6-H21 1.01, 1.30, 2.28; O8-H21 2.42, 1.36, 0.96


C#C[C@]1([C@H](O)Br)CC1=C → Br.C#CC1(C=O)CC1=C (loss of hydrogen bromide)

16
reactant, positions in Å
C 2.616 -1.171 0.728
C 1.541 -0.763 0.364
C 0.254 -0.293 -0.079
C -0.896 -1.199 0.275
O -2.037 -0.796 -0.385
Br -1.180 -1.146 2.240
C 0.196 0.453 -1.441
C 0.024 1.159 -0.178
C -0.198 2.265 0.506
H 3.560 -1.521 1.063
H -0.645 -2.242 0.098
H -2.757 -1.381 -0.135
H 1.135 0.538 -1.968
H -0.684 0.267 -2.041
H -0.257 2.240 1.584
H -0.329 3.213 0.005

16
transition state, 106 kJ/mol above the reactant
C 2.759 -1.296 0.343
C 1.670 -0.882 0.039
C 0.368 -0.394 -0.323
C -0.774 -1.126 0.136
O -1.918 -0.933 -0.413
Br -2.245 -0.617 2.449
C 0.213 0.534 -1.570
C 0.107 1.118 -0.270
C -0.169 2.029 0.636
H 3.718 -1.657 0.620
H -0.670 -1.875 0.909
H -2.572 -1.119 0.329
H 1.136 0.638 -2.121
H -0.689 0.388 -2.149
H -0.229 1.761 1.681
H -0.359 3.051 0.339

16
product, +20 kJ/mol relative to the reactant
C 2.629 -1.491 0.295
C 1.611 -0.897 0.046
C 0.375 -0.210 -0.218
C -0.839 -0.758 0.448
O -1.967 -0.449 0.133
Br -3.672 -2.325 2.212
C 0.134 0.457 -1.600
C 0.395 1.269 -0.436
C 0.579 2.423 0.172
H 3.531 -2.011 0.508
H -0.655 -1.473 1.264
H -3.125 -1.424 1.237
H 0.919 0.315 -2.328
H -0.887 0.380 -1.950
H 0.798 2.464 1.229
H 0.519 3.351 -0.377

Bond lengths, start to saddle to product (Å; atoms in order): C4-Br6 1.99, 2.79, 3.69; O5-H12 0.96, 1.01, 1.87; Br6-H12 2.86, 2.20, 1.44